Calculated reaction path (electronic energies, gas phase; ±0.7 kcal/mol)

C[C@@]12CCCP1OC[C@H]2C#N → C=C1CCCP1OCC=C=N

23
reactant, positions in Å
C 1.47 -1.46 -0.49
C 0.45 -0.37 -0.20
C 1.04 1.04 -0.31
C -0.11 2.02 -0.52
C -0.99 1.43 -1.62
P -1.00 -0.41 -1.42
O -2.16 -0.57 -0.22
C -1.60 -1.27 0.88
C -0.27 -0.57 1.16
C 0.53 -1.29 2.15
N 1.16 -1.87 2.93
H 1.04 -2.45 -0.37
H 1.83 -1.38 -1.52
H 2.33 -1.38 0.18
H 1.64 1.28 0.57
H 1.70 1.08 -1.17
H -0.70 2.13 0.40
H 0.25 3.02 -0.78
H -0.56 1.63 -2.61
H -2.01 1.80 -1.63
H -1.43 -2.32 0.64
H -2.30 -1.20 1.71
H -0.50 0.41 1.59

23
transition state, 65.4 kcal/mol above the reactant
C 1.60 -1.33 -0.62
C 0.61 -0.35 -0.48
C 0.98 1.12 -0.40
C -0.27 1.94 -0.74
C -1.02 1.14 -1.81
P -1.06 -0.60 -1.22
O -2.08 -0.31 0.07
C -1.73 -1.01 1.25
C -0.37 -0.54 1.69
C 0.60 -1.41 2.03
N 1.54 -2.14 1.89
H 1.34 -2.26 -1.10
H 2.63 -1.00 -0.75
H 1.78 -1.88 0.70
H 1.40 1.39 0.58
H 1.76 1.32 -1.14
H -0.90 2.04 0.14
H -0.01 2.94 -1.09
H -0.48 1.15 -2.76
H -2.03 1.50 -1.99
H -1.72 -2.09 1.09
H -2.50 -0.77 1.98
H -0.28 0.49 2.02

23
product, +44.8 kcal/mol relative to the reactant
C 1.71 -1.12 -0.90
C 0.78 -0.16 -0.85
C 1.06 1.32 -0.75
C -0.25 2.07 -1.07
C -1.12 1.14 -1.92
P -0.99 -0.52 -1.14
O -1.71 -0.06 0.29
C -1.74 -1.03 1.33
C -0.59 -0.87 2.27
C 0.44 -1.68 2.24
N 1.34 -2.51 2.25
H 1.44 -2.16 -1.03
H 2.77 -0.89 -0.84
H 2.09 -2.31 1.59
H 1.43 1.58 0.24
H 1.84 1.59 -1.46
H -0.78 2.30 -0.15
H -0.05 3.02 -1.58
H -0.73 1.04 -2.93
H -2.16 1.47 -1.98
H -1.75 -2.04 0.92
H -2.68 -0.86 1.86
H -0.55 -0.02 2.94

Bond lengths, start to saddle to product (Å; atoms in order): C1–H14 1.09, 1.44, 2.79; C2–C9 1.55, 2.39, 3.48; N11–H14 3.03, 1.24, 1.02


CC=C=C(C)SS → C/C=C\C(C)=S=S ([1,4] hydrogen shift)

15
reactant, positions in Å
C 0.76 -2.30 -0.50
C 0.19 -1.38 0.55
C -0.19 -0.15 0.31
C -0.52 1.09 0.04
C -1.89 1.56 -0.37
S 0.65 2.44 0.14
S 2.47 1.55 0.31
H 0.15 -3.20 -0.59
H 1.76 -2.62 -0.21
H 0.81 -1.80 -1.46
H 0.10 -1.76 1.56
H -2.59 0.73 -0.35
H -1.86 1.99 -1.37
H -2.24 2.33 0.31
H 2.47 1.36 1.64

15
transition state, 21.2 kcal/mol above the reactant
C 0.28 -2.06 -0.58
C 0.43 -1.24 0.66
C 0.39 0.09 0.71
C -0.13 1.18 0.09
C -1.54 1.31 -0.40
S 0.83 2.62 0.08
S 2.53 1.82 0.84
H -0.45 -2.85 -0.43
H 1.23 -2.53 -0.85
H -0.04 -1.44 -1.42
H 0.66 -1.79 1.57
H -2.15 0.51 0.00
H -1.55 1.25 -1.49
H -1.97 2.27 -0.11
H 1.53 0.70 1.34

15
product, -11.6 kcal/mol relative to the reactant
C -0.66 -1.93 -0.23
C 0.45 -1.32 0.57
C 0.85 -0.03 0.67
C 0.33 1.15 0.06
C -0.87 1.22 -0.84
S 1.03 2.63 0.33
S 2.59 2.60 1.48
H -1.43 -2.31 0.44
H -0.27 -2.79 -0.78
H -1.12 -1.25 -0.93
H 1.01 -2.02 1.16
H -1.75 0.81 -0.35
H -0.70 0.67 -1.76
H -1.09 2.26 -1.11
H 1.70 0.16 1.31

Changing bonds at start, saddle and product (Å; atoms numbered as listed): S7–H15 1.34, 1.58, 2.61; C3–H15 3.34, 1.44, 1.08


C=NC1=NNCCN1C → C=NCCNN=C=NC

19
reactant, positions in Å
C 2.01 -0.30 2.24
N 1.72 0.29 1.15
C 0.60 -0.22 0.45
N 0.35 -1.48 0.51
N -0.80 -1.91 -0.19
C -1.02 -1.19 -1.44
C -1.20 0.27 -1.08
N -0.05 0.71 -0.32
C -0.01 2.12 -0.00
H 2.89 0.04 2.78
H 1.43 -1.13 2.64
H -0.67 -2.89 -0.36
H -0.17 -1.29 -2.12
H -1.91 -1.58 -1.92
H -2.13 0.40 -0.52
H -1.27 0.88 -1.99
H 0.95 2.36 0.45
H -0.81 2.41 0.69
H -0.12 2.69 -0.92

19
transition state, 61.4 kcal/mol above the reactant
C 1.07 0.84 2.17
N 1.66 -0.12 1.37
C 0.83 -0.57 0.40
N 0.67 -1.82 0.11
N -0.35 -2.18 -0.74
C -1.01 -1.20 -1.58
C -1.25 0.03 -0.73
N 0.07 0.44 -0.30
C 0.42 1.74 -0.16
H 1.74 1.25 2.91
H 0.09 0.57 2.60
H -0.12 -3.05 -1.18
H -0.40 -0.90 -2.45
H -1.94 -1.63 -1.94
H -1.89 -0.22 0.12
H -1.71 0.83 -1.31
H 1.49 1.94 -0.17
H 0.69 1.77 1.46
H -0.27 2.47 -0.55

19
product, +27.1 kcal/mol relative to the reactant
C 1.97 0.75 1.83
N 2.05 -0.30 0.82
C 1.16 -1.13 0.69
N 0.42 -2.10 0.58
N -0.74 -2.11 -0.21
C -0.77 -1.17 -1.33
C -1.53 0.10 -0.99
N -0.87 0.86 0.05
C -0.64 2.09 -0.19
H 2.77 0.60 2.55
H 1.01 0.76 2.35
H -0.82 -3.06 -0.54
H 0.24 -0.94 -1.68
H -1.30 -1.66 -2.15
H -2.51 -0.19 -0.62
H -1.66 0.70 -1.91
H -0.16 2.69 0.57
H 2.12 1.71 1.35
H -0.92 2.57 -1.13

Changing bonds at start, saddle and product (Å; atoms numbered as listed): C3–N8 1.38, 1.44, 2.91; C9–H18 1.10, 1.64, 3.19; C1–H18 4.21, 1.22, 1.09